Loss of ethanol: 9 computed examples (gas phase, no zero-point energy; products apart; closed-shell steps only; ±0.03 eV)

(barrier, reaction energy; eV)
CCO[C@@](O)(S)[C@H](N)O | CCO.NC(O)C(O)=S | 1.63 | 0.41
C[C@@H](O)[C@H](N)SS | CCO.N=CSS | 4.70 | 0.99
CCO[C@@H]1N[C@@H](C)[C@@]1(C)S | CCO.C[C@@H]1N=C[C@]1(C)S | 2.57 | 0.82
CCCCONCOCC | C=NOCCCC.CCO | 2.51 | 0.29
CCOC(C)([SiH3])C(=O)CC | C=C([SiH3])C(=O)CC.CCO | 2.94 | 0.51
C=C(C)C(O)COCC | C=C(C)C(=C)O.CCO | 3.17 | 0.44
CCO[C@@](O)(S)[C@H](N)O | CCO.NC(O)C(=O)S | 1.91 | 0.32
C=C(C)C(C)(F)OCC | C=C(C)C(=C)F.CCO | 3.21 | 0.98
CCO/C(O)=C/PC=O | CCO.O=C=CPC=O | 2.00 | 0.70